Calculated reactions and barriers (gas phase, no zero-point energy; relative to separate molecules; closed-shell steps only; machine-learned potential)

C[C:1](C1CS1)=[CH2:2].N[NH2:3] → C[C@H:1]([C@H]1CS1)[CH2:2][NH:3]N (addition): broken N3–H4; formed C1–H4, C2–N3; barrier 211 ± 2 kJ/mol; energy change -74 ± 2 kJ/mol

C[C:1](C1CS1)=[CH2:2].N[NH2:3] → C[C:1](C1CS1)([CH3:2])[NH:3]N (addition): broken N3–H4; formed C1–N3, C2–H4; barrier 212 ± 2 kJ/mol; energy change -93 ± 2 kJ/mol


C1CC([CH:2]2C[S:1]2)C1.N[NH2:3] → N[NH:3][CH:2](C[SH:1])C1CCC1 (two become one): broken S1–C2, N3–H4; formed S1–H4, C2–N3; barrier 174 ± 3 kJ/mol; energy change -71 ± 3 kJ/mol

C1CC(C2[CH2:1][S:2]2)C1.N[NH2:3] → N[NH:3][CH2:1]C(C1CCC1)[SH:2] (two become one): broken C1–S2, N3–H4; formed C1–N3, S2–H4; barrier 185 ± 3 kJ/mol; energy change -69 ± 3 kJ/mol


C1[CH2:1][S:2]1.N[NH2:3] → N[NH2+:3][CH2:1]C[S-:2] (two become one): broken C1–S2; formed C1–N3; barrier 134 ± 2 kJ/mol; energy change 117 ± 1 kJ/mol

C1[CH2:1][S:2]1.N[NH2:3] → N[NH:3][S:2]C[CH3:1] (two become one): broken C1–S2, N3–H4; formed C1–H4, S2–N3; barrier 261 ± 9 kJ/mol; energy change -65 ± 1 kJ/mol


N[NH2:3].c1cc(C2[CH2:1][S:2]2)ccn1 → N[NH:3][CH2:1]C(c1ccncc1)[SH:2] (two become one): broken C1–S2, N3–H4; formed C1–N3, S2–H4; barrier 182 ± 3 kJ/mol; energy change -60 ± 3 kJ/mol

N[NH2:3].c1cc(C2CS2)[cH:2][cH:1]n1 → N[NH:3][C@H:1]1N=CC=C([C@@H]2CS2)[CH2:2]1 (addition): broken N3–H4; formed C1–N3, C2–H4; barrier 247 ± 3 kJ/mol; energy change 28 ± 3 kJ/mol

N[NH2:3].c1c[c:1](C2CS2)[cH:2]cn1 → N[NH:3][C@:1]1([C@H]2CS2)C=CN=C[CH2:2]1 (addition): broken N3–H4; formed C1–N3, C2–H4; barrier 260 ± 3 kJ/mol; energy change 48 ± 3 kJ/mol

N[NH2:3].c1c[c:1](C2CS2)[cH:2]cn1 → N[NH:3][C@@H:2]1C=NC=C[C@H:1]1[C@H]1CS1 (addition): broken N3–H4; formed C1–H4, C2–N3; barrier 276 ± 3 kJ/mol; energy change 62 ± 3 kJ/mol

N[NH2:3].c1c[c:1](C2CS2)[cH:2]cn1 → N[NH:3][C@H:2]1C=NC=C[C@@H:1]1[C@H]1CS1 (addition): broken N3–H4; formed C1–H4, C2–N3; barrier 284 ± 3 kJ/mol; energy change 60 ± 3 kJ/mol


BrC1[CH2:1][S:2]1.N[NH2:3] → N[NH:3][CH2:1]C(Br)[SH:2] (two become one): broken C1–S2, N3–H4; formed C1–N3, S2–H4; barrier 161 ± 2 kJ/mol; energy change -86 ± 2 kJ/mol

Br[CH:2]1C[S:1]1.N[NH2:3] → N[NH:3][CH:2](Br)C[SH:1] (two become one): broken S1–C2, N3–H4; formed S1–H4, C2–N3; barrier 176 ± 2 kJ/mol; energy change -117 ± 2 kJ/mol


CP(C)[CH:2]1C[S:1]1.N[NH2:3] → CP(C)[CH:2](C[SH:1])[NH:3]N (two become one): broken S1–C2, N3–H4; formed S1–H4, C2–N3; barrier 193 ± 2 kJ/mol; energy change -58 ± 2 kJ/mol